Calculated reactions, lowest barriers found (electronic energies, gas phase; products apart; machine-learned potential)

{"reactant": "C=C(OC)C1=CCSP1", "reactions_kcal_mol": [{"product": "COC1=C2PSCC2C1", "barrier": 45.4, "reaction_energy": 11.9, "error": 0.6, "type": "ring closure (ring of 4)"}, {"product": "C=C(OC)[C@@H]1[C@@H]2CSP12", "barrier": 50.6, "reaction_energy": 12.3, "error": 2.1}, {"product": "C=C(OC)[C@@H]1[C@H]2CSP21", "barrier": 53.4, "reaction_energy": 10.9, "error": 2.1}, {"product": "C=[O+][C-](C)C1=CCSP1", "barrier": 58.6, "reaction_energy": 40.9, "error": 0.6, "type": "[1,4] hydrogen shift"}, {"product": "C=C=C1CCSP1.C=O", "barrier": 65.7, "reaction_energy": 29.0, "error": 0.6, "type": "loss of formaldehyde"}, {"product": "COC1CP2SCC=C12", "barrier": 66.4, "reaction_energy": 12.5, "error": 0.7}, {"product": "C=C(OC)C1=PSCC1", "barrier": 74.6, "reaction_energy": -5.4, "error": 2.1, "type": "[1,3] hydrogen shift"}, {"product": "CO/C(C)=C1/C=CSP1", "barrier": 78.2, "reaction_energy": -1.7, "error": 0.6, "type": "[1,5] hydrogen shift"}]}